Lowest calculated barriers found (gas phase, electronic energies; relative to separate molecules; products apart, ions in contact; closed-shell steps only; from a machine-learned potential)

{
  "reactant": "O=C1CSCON1OBr",
  "reactions_kcal_mol": [
    {
      "product": "O=C1CSCO[N+]1=O.[Br-]",
      "reaction_energy": 15,
      "barrier": 16,
      "error": 2,
      "type": "dissociation"
    },
    {
      "product": "O=NOCSCC(=O)Br",
      "reaction_energy": -39,
      "barrier": 16,
      "error": 2
    },
    {
      "product": "O=CSC/C(O)=N/OBr",
      "reaction_energy": -34,
      "barrier": 47,
      "error": 2
    }
  ]
}

* * *

{
  "reactant": "C[C@H]1NO[SiH2][C@@H]1C",
  "reactions_kcal_mol": [
    {
      "product": "C[C@H]1N[Si@H](O)[C@@H]1C",
      "reaction_energy": -58,
      "barrier": 57,
      "error": 2
    },
    {
      "product": "CC(=N)C(C)[SiH2]O",
      "reaction_energy": -43,
      "barrier": 66,
      "error": 2
    },
    {
      "product": "C/C=N/O[SiH2]CC",
      "reaction_energy": -1,
      "barrier": 77,
      "error": 2
    },
    {
      "product": "C.CC1C=NO[SiH2]1",
      "reaction_energy": 9,
      "barrier": 101,
      "error": 1,
      "type": "loss of methane"
    }
  ]
}

* * *

{
  "reactant": "C=C1CC2NCC2=NO1",
  "reactions_kcal_mol": [
    {
      "product": "C=C=C.O=NC1=CNC1",
      "reaction_energy": 58,
      "barrier": 74,
      "error": 1,
      "type": "retro-[4+2] cycloaddition"
    },
    {
      "product": "C=C=CC1NC/C1=N/O",
      "reaction_energy": 19,
      "barrier": 88,
      "error": 1
    }
  ]
}

* * *

{
  "reactant": "CC(=S)n1ccnc1.CN(C)[SiH2]Cl",
  "reactions_kcal_mol": [
    {
      "product": "CC(=S)N1CN=C[C@H]1[Si@H](Cl)N(C)C",
      "reaction_energy": -15,
      "barrier": 35,
      "error": 1,
      "type": "addition"
    },
    {
      "product": "CC(=S)N1CC=N[C@H]1[Si@H](Cl)N(C)C",
      "reaction_energy": -14,
      "barrier": 46,
      "error": 1,
      "type": "addition"
    },
    {
      "product": "CC(=S)N1CC=NC1CN(C)[SiH2]Cl",
      "reaction_energy": -9,
      "barrier": 71,
      "error": 1,
      "type": "addition"
    }
  ]
}

* * *

{
  "reactant": "CC[C@H](CS)[C@@](C)(O)Br",
  "reactions_kcal_mol": [
    {
      "product": "Br.CCC(CS)C(C)=O",
      "reaction_energy": 9,
      "barrier": 28,
      "error": 1,
      "type": "loss of hydrogen bromide"
    },
    {
      "product": "Br.CC/C(CS)=C(\\C)O",
      "reaction_energy": 19,
      "barrier": 34,
      "error": 1,
      "type": "loss of hydrogen bromide"
    },
    {
      "product": "CC[C@@](C)(O)[C@@H](Br)CS",
      "reaction_energy": 2,
      "barrier": 57,
      "error": 1
    },
    {
      "product": "C=C(Br)C(CC)CS.O",
      "reaction_energy": 19,
      "barrier": 77,
      "error": 1,
      "type": "loss of water"
    },
    {
      "product": "CC/C(CS)=C(/C)Br.O",
      "reaction_energy": 16,
      "barrier": 80,
      "error": 1,
      "type": "loss of water"
    },
    {
      "product": "CC(=O)Br.CCCCS",
      "reaction_energy": 9,
      "barrier": 91,
      "error": 1
    }
  ]
}

* * *

{
  "reactant": "CB1[SiH2]CC(C)C1=O",
  "reactions_kcal_mol": [
    {
      "product": "CB1O[C@]12[SiH2]C[C@@H]2C",
      "reaction_energy": -10,
      "barrier": 33,
      "error": 1
    },
    {
      "product": "CB1[SiH2]CC(C)=C1O",
      "reaction_energy": -9,
      "barrier": 65,
      "error": 1,
      "type": "[1,3] hydrogen shift"
    }
  ]
}

* * *

{
  "reactant": "C=NC(=O)CC(=C)C#CC",
  "reactions_kcal_mol": [
    {
      "product": "C=C=C=C(C)OC(=C)N=C",
      "reaction_energy": 32,
      "barrier": 56,
      "error": 1,
      "type": "[3,3] sigmatropic shift"
    },
    {
      "product": "C=C1CC2=NCC(C)=C1O2",
      "reaction_energy": 30,
      "barrier": 62,
      "error": 1
    },
    {
      "product": "C=C(C#CC)C1O/C1=N/C",
      "reaction_energy": 30,
      "barrier": 67,
      "error": 1
    },
    {
      "product": "C=C=C=C(C)CC(=O)N=C",
      "reaction_energy": 10,
      "barrier": 73,
      "error": 1,
      "type": "[1,5] hydrogen shift"
    }
  ]
}

* * *

{
  "reactant": "ClC#CC1=CS1.ClCN=C1CC1",
  "reactions_kcal_mol": [
    {
      "product": "ClCN1C(Cl)=C=C=CSC12CC2",
      "reaction_energy": -60,
      "barrier": 8,
      "error": 1
    },
    {
      "product": "[S-]/C(C#CCl)=C/[N+](CCl)=C1CC1",
      "reaction_energy": -31,
      "barrier": 12,
      "error": 1
    },
    {
      "product": "ClC/N=C1/CC(Cl)=C=C2SC2C1",
      "reaction_energy": -77,
      "barrier": 36,
      "error": 2
    },
    {
      "product": "ClC#CC1(N(CCl)C2=CC2)CS1",
      "reaction_energy": -34,
      "barrier": 40,
      "error": 2,
      "type": "addition"
    }
  ]
}

* * *

{
  "reactant": "O=NC1=CCSN1Br",
  "reactions_kcal_mol": [
    {
      "product": "O=NC1=CCS(Br)=N1",
      "reaction_energy": -9,
      "barrier": 18,
      "error": 2,
      "type": "[1,2] shift of a group"
    },
    {
      "product": "Br.O=Nc1ccsn1",
      "reaction_energy": -33,
      "barrier": 20,
      "error": 1,
      "type": "loss of hydrogen bromide"
    },
    {
      "product": "BrN1SCC2ON=C21",
      "reaction_energy": 11,
      "barrier": 38,
      "error": 1,
      "type": "ring closure (ring of 4)"
    }
  ]
}

* * *

{
  "reactant": "CC#CC(C)C1=CNC1=S",
  "reactions_kcal_mol": [
    {
      "product": "CC#CC(C)C(=C=S)C=N",
      "reaction_energy": -12,
      "barrier": 17,
      "error": 1,
      "type": "ring opening"
    },
    {
      "product": "C/C=C1\\[C@H](C)[C@@]12C=NC2=S",
      "reaction_energy": 3,
      "barrier": 56,
      "error": 1
    },
    {
      "product": "CC1=C2[C@H](C)[C@@]23[CH-][NH+]=C3S1",
      "reaction_energy": 46,
      "barrier": 62,
      "error": 1
    },
    {
      "product": "CC#CC(C)C1=CN=C1S",
      "reaction_energy": 29,
      "barrier": 62,
      "error": 1,
      "type": "[1,3] hydrogen shift"
    }
  ]
}

* * *

{
  "reactant": "CC=C=NCSN",
  "reactions_kcal_mol": [
    {
      "product": "C/C=C/[N-]C[S+]=N",
      "reaction_energy": 29,
      "barrier": 44,
      "error": 2,
      "type": "[1,5] hydrogen shift"
    },
    {
      "product": "CCC1=NCSN1",
      "reaction_energy": -30,
      "barrier": 45,
      "error": 1
    },
    {
      "product": "C=N/C(=C/C)SN",
      "reaction_energy": -7,
      "barrier": 47,
      "error": 1,
      "type": "[1,3] shift of a group"
    },
    {
      "product": "C=NC#CC.NS",
      "reaction_energy": 34,
      "barrier": 58,
      "error": 1
    }
  ]
}

* * *

{
  "reactant": "BCC(=O)C(=C)/N=N\\S",
  "reactions_kcal_mol": [
    {
      "product": "BCC(=O)/C(C)=N/N=S",
      "reaction_energy": 5,
      "barrier": 37,
      "error": 1,
      "type": "[1,5] hydrogen shift"
    }
  ]
}